Isomers, calculated energies in kcal/mol (electronic energies, gas phase; best shapes found; machine-learned potential, ±0.5 kcal/mol)

N=C(Br)/C=C/S  0.0
N=C(Br)CC=S  4.1
N=C(S)/C=C/Br  4.5
N=C=CC(S)Br  17.0

---

CC1(C)CN=CC(C)(CBr)N1  0.0
C=C(/C=N\CC(C)(C)N)CBr  16.0
C/N=C\C(C)(CBr)N=C(C)C  18.8

---

N#C/C(N)=[N+](\N)[S-]  0.0
N#CC(N)(S)N=N  5.8
N#CC1(N)SN1N  14.1
N#CC(=N)[NH+](N)[S-]  26.8

---

CC[C@]1(S)CC(C)(C)[C@H](O)O1  0.0
CC/C(S)=C/C(C)(C)C(O)O  12.7
CC[C@H](S)[C@@H]1O[C@@H](O)C1(C)C  18.0